Calculated reaction energies (electronic energies, gas phase; products apart; ±3 kJ/mol)

From CCCO/N=N\CC(C)C

| product | reaction energy (kJ/mol) |
|---|---|
| CC(C)[CH-][N+]#N.CCCO | -2 |
| CC(C)CN=N.CCC=O | -32 |
| CC(C)/C=N/N=O.CCC | 85 |
| CC(C)/C=N\N=O.CCC | 102 |
| C=CC.CCCO/N=N\C | 108 |